C=[N+]=[N-] with 16 partners: lowest computed barriers found (electronic energies, gas phase; reactants and products apart; closed-shell steps only; machine-learned potential)

| partner | products | barrier (kJ/mol) | reaction energy (kJ/mol) |
|---|---|---|---|
| hydrogen bromide | C/N=N\Br | 6 ± 1 | -47 ± 1 |
| performic acid | C=NN=O.O=CO | 117 ± 2 | -131 ± 2 |
| methylenetrimethylphosphorane | C=N[N-]C[P+](C)(C)C | 33 ± 2 | -45 ± 2 |
| ethanol | N#N.[CH2-][OH+]CC | 123 ± 2 | 92 ± 2 |
| phenol | OC1=CC=C[C@@H]2CN=N[C@H]12 | 110 ± 3 | -24 ± 3 |
| ammonia | N#N.[CH2-][NH3+] | 118 ± 1 | 18 ± 1 |
| methyl vinyl ether | COC1CCN=N1 | 75 ± 2 | -149 ± 2 |
| 2-methoxybutadiene | C=C(OC)C1CCN=N1 | 55 ± 3 | -147 ± 3 |
| phosphaethene | C1N=NCP1 | 2 ± 2 | -168 ± 2 |
| cyclopentadiene | C1=C[C@@H]2N=NC[C@@H]2C1 | 64 ± 2 | -145 ± 2 |
| hydroxyborane | C=NNBO | 47 ± 1 | -241 ± 1 |
| methanethiol | N#N.[CH2-][SH+]C | 115 ± 1 | -53 ± 1 |
| pyrrole | C1=C[C@@H]2N=NC[C@@H]2N1 | 109 ± 2 | -57 ± 2 |
| formonitrile oxide | [N-]=NCC=[N+]=O | 57 ± 2 | -36 ± 9 |
| hydrogen sulfide | C[N+](=[N-])S | 118 ± 2 | 18 ± 1 |
| boron trifluoride | C=NN(F)B(F)F | 238 ± 2 | 199 ± 2 |